Computed activation energies (gas phase, electronic energies; closed-shell steps only)

C#CCC(=[NH2+])CC=C

| product | barrier (eV) | kind |
|---|---|---|
| C=CCC1=[NH+]C(=C)C1 | 1.97 ± 0.02 |  |
| C#CCC#[NH+].C=CC | 2.38 ± 0.02 | loss of propene |
| C#CCC1=[NH+]CCC1 | 2.41 ± 0.02 |  |

COCC(=[NH2+])c1cccs1

| product | barrier (eV) | kind |
|---|---|---|
| COCC(=N)c1ccc[sH+]1 | 2.43 ± 0.03 | [1,4] hydrogen shift |
| COCC(=N)C1=[S+]C=CC1 | 2.51 ± 0.03 | [1,4] hydrogen shift |
| C[OH+]CC(=N)c1cccs1 | 2.58 ± 0.03 | [1,4] hydrogen shift |
| CO/C=C(/[NH3+])c1cccs1 | 3.20 ± 0.03 | [1,3] hydrogen shift |

CC(=[NH2+])F

| product | barrier (eV) | kind |
|---|---|---|
| CC#[NH+].F | 2.92 ± 0.01 | loss of hydrogen fluoride |
| FC1C[NH2+]1 | 3.59 ± 0.01 |  |
| C=C([NH3+])F | 3.63 ± 0.01 | [1,3] hydrogen shift |
| C=C=[NH2+].F | 3.88 ± 0.01 | loss of hydrogen fluoride |

COc1ccc(CC=[NH2+])cc1

| product | barrier (eV) | kind |
|---|---|---|
| C/[O+]=C1\C=CC(CC=N)=CC1 | 1.95 ± 0.03 | hydrogen shift |
| COC1=CCC2(C=C1)CC=[NH+]2 | 2.21 ± 0.03 |  |
| C=[NH+]Cc1ccc(OC)cc1 | 3.99 ± 0.09 |  |

C=C(C)C(C)=[NH2+]

| product | barrier (eV) | kind |
|---|---|---|
| CC1=C(C)[NH2+]C1 | 2.15 ± 0.02 | ring closure (ring of 4) |
| CC(=N)[C+](C)C | 2.35 ± 0.02 | [1,4] hydrogen shift |
| C=C(N)[C+](C)C | 2.59 ± 0.02 | [1,4] hydrogen shift |
| C.C=C(C)C#[NH+] | 4.14 ± 0.02 | loss of methane |

COc1ccc(C(C)=[NH2+])cc1

| product | barrier (eV) | kind |
|---|---|---|
| C.C[O+]=C1C=CC(=C=N)C=C1 | 4.21 ± 0.03 | loss of methane |

CC(=O)OCC=[NH2+]

| product | barrier (eV) | kind |
|---|---|---|
| CC(=[OH+])O/C=C\N | 1.00 ± 0.02 | [1,4] hydrogen shift |
| C=C=[NH2+].CC(=O)O | 2.38 ± 0.02 | loss of acetic acid |
| C=C(O)OCC=[NH2+] | 3.80 ± 0.02 | [1,3] hydrogen shift |

[NH2+]=CCC=O

| product | barrier (eV) | kind |
|---|---|---|
| OC1CC=[NH+]1 | 1.38 ± 0.02 |  |
| NCCC#[O+] | 2.33 ± 0.02 | [1,3] hydrogen shift |
| O=CC1C[NH2+]1 | 3.05 ± 0.02 |  |
| [NH3+]C1C=CO1 | 3.21 ± 0.02 |  |